Calculated reaction energies (gas phase, no zero-point energy; products apart)

**C=CC[BH-](C=O)/[O+]=C/C12[CH-][S+]1O2**

| product | reaction energy (kcal/mol) | kind |
|---|---|---|
| C=CCC(OBC=O)C(=O)C=S | -47 ± 1 |  |
| C=CCC1SO/C1=C\OBC=O | -18 ± 1 |  |
| O=C[BH-]1CC2C[O+]1C=C1OSC12 | 53 ± 2 |  |

**C=C(F)C1(C)C=CCC1**

| product | reaction energy (kcal/mol) | kind |
|---|---|---|
| C[C@]1(F)[C@@H]2C=CC[C@@]21C | 6 ± 1 |  |
| C[C@]12CC=C[C@H]1C[C@@H]2F | 1 ± 1 |  |
| C[C@]12CC[C@@H]3C[C@@]1(F)[C@@H]32 | 14 ± 1 |  |
| C#CC1(C)C=CCC1.F | 28 ± 1 | loss of hydrogen fluoride |
| C#CF.CC1=CCCC1 | 57 ± 1 |  |

**C[C@H]1CN(C)[C@@H]1O**

| product | reaction energy (kcal/mol) | kind |
|---|---|---|
| CNCC(C)C=O | -7 ± 1 |  |
| CC1=CN(C)C1.O | 24 ± 1 | loss of water |
| C/C=C/O.C=NC | 20 ± 1 | retro-[2+2] cycloaddition |
| C/N=C\O.C=CC | 11 ± 1 | retro-[2+2] cycloaddition |
| C/N=C/C(C)CO | -4 ± 1 |  |

**CC1(NN)NCNC(Br)=C1N**

| product | reaction energy (kcal/mol) | kind |
|---|---|---|
| CC1([NH2+]N)NC[N-]C(Br)=C1N | 35 ± 1 | [1,5] hydrogen shift |
| C/C(NN)=C(/N)C(=N)Br.C=N | 27 ± 1 | retro-[4+2] cycloaddition |
| CC(=N\N)/C(N)=C(/Br)NCN | 2 ± 1 |  |
| C=N[C@](C)(NN)[C@@H](N)C(=N)Br | 13 ± 1 |  |
| C[C@]12NCN[C@H](Br)[C@@]1(N)N2N | 9 ± 1 |  |
| C.NNC1=C(N)C(Br)=NCN1 | 5 ± 1 | loss of methane |